Calculated relative energies of isomers, kcal/mol (gas phase, electronic energies; best shapes found; ±0.6 kcal/mol)

| isomer | energy |
|---|---|
| CCOC(=O)C1=NOC1 | 0.0 |
| CCC1(N=O)COC1=O | 3.0 |
| CC1OCC(N=O)=C1O | 6.5 |
| CCOCC(=C=O)N=O | 20.8 |